Calculated start, saddle point and product (gas phase, no zero-point energy; machine-learned potential, ±0.6 kcal/mol)

CCC(S)(Cl)CC(C)C → CC[C-](CC(C)C)[SH+]Cl ([1,2] shift of a group)

Reactant (Å):
C 2.261 -2.185 1.420
C 1.789 -1.205 0.360
C 0.421 -0.556 0.585
S -0.893 -1.793 0.794
Cl 0.547 0.475 2.071
C 0.078 0.323 -0.626
C -0.933 1.463 -0.490
C -2.324 1.021 -0.054
C -1.012 2.190 -1.829
H 2.232 -1.736 2.411
H 1.656 -3.089 1.426
H 3.288 -2.481 1.213
H 1.739 -1.702 -0.611
H 2.507 -0.387 0.270
H -0.371 -2.381 1.875
H 1.022 0.759 -0.962
H -0.249 -0.356 -1.422
H -0.546 2.159 0.256
H -2.325 0.604 0.949
H -3.007 1.871 -0.072
H -2.720 0.263 -0.735
H -1.410 1.529 -2.601
H -0.031 2.537 -2.156
H -1.671 3.055 -1.758

Transition state (Å), 36.2 kcal/mol above it:
C 2.163 -1.789 1.618
C 1.663 -0.941 0.468
C 0.223 -1.026 0.100
S -0.890 -1.987 0.834
Cl -0.235 0.255 2.813
C -0.239 -0.239 -1.074
C -0.710 1.189 -0.675
C -2.086 1.159 -0.031
C -0.706 2.052 -1.931
H 1.686 -1.472 2.545
H 1.983 -2.850 1.439
H 3.237 -1.652 1.723
H 2.191 -1.191 -0.460
H 1.858 0.118 0.654
H -0.188 -2.274 1.943
H 0.596 -0.154 -1.772
H -1.067 -0.740 -1.579
H -0.000 1.590 0.052
H -2.066 0.626 0.919
H -2.412 2.176 0.182
H -2.815 0.705 -0.706
H -1.387 1.645 -2.681
H 0.289 2.118 -2.373
H -1.039 3.061 -1.692

Product (Å), at 27.3 kcal/mol:
C 1.959 -1.569 1.888
C 1.524 -0.724 0.701
C 0.212 -1.081 0.068
S -0.943 -1.989 0.777
Cl -2.123 -1.198 2.759
C -0.203 -0.320 -1.160
C -0.371 1.193 -0.953
C -1.416 1.488 0.114
C -0.746 1.840 -2.280
H 1.271 -1.458 2.726
H 2.028 -2.625 1.623
H 2.943 -1.251 2.227
H 2.276 -0.762 -0.091
H 1.470 0.325 1.007
H -0.213 -2.588 1.719
H 0.559 -0.495 -1.926
H -1.144 -0.724 -1.545
H 0.590 1.603 -0.632
H -1.155 1.068 1.086
H -1.547 2.563 0.231
H -2.381 1.062 -0.171
H -1.706 1.459 -2.631
H -0.000 1.637 -3.050
H -0.836 2.920 -2.172

Bond lengths, start to saddle to product (Å; atoms in order): C3–Cl5 1.81, 3.04, 3.57; S4–Cl5 2.97, 3.06, 2.44